Isomers, calculated energies in kcal/mol (electronic energies, gas phase; best shapes found; ±0.6 kcal/mol)

isomer,energy
CSC(C)(C)NC=O,0.0
CSC(C)(N)CC=O,12.7
CS[C@@]1(C)C[C@@H](O)N1,24.0